Calculated reaction path (gas phase, no zero-point energy; ±0.02 eV)

CCC1CC(=O)ON1 → CCC1C=C([O-])O[NH2+]1 (hydrogen shift)

Start (Å)
C -1.531 -0.761 1.433
C -1.049 -0.216 0.096
C 0.209 0.637 0.215
C 0.685 1.155 -1.130
C 1.524 0.005 -1.635
O 1.867 -0.253 -2.750
O 1.861 -0.781 -0.581
N 1.417 -0.106 0.637
H -0.784 -1.399 1.908
H -1.762 0.050 2.122
H -2.428 -1.363 1.307
H -1.832 0.400 -0.350
H -0.859 -1.035 -0.603
H 0.060 1.433 0.943
H -0.107 1.385 -1.835
H 1.334 2.024 -1.021
H 1.156 -0.898 1.216

Saddle point (Å), 2.71 eV above the start
C -1.479 -0.866 1.404
C -1.114 -0.310 0.034
C 0.016 0.697 0.084
C 0.626 1.220 -1.202
C 1.330 0.115 -1.772
O 1.702 -0.242 -2.851
O 1.701 -0.712 -0.617
N 1.347 0.133 0.462
H -0.658 -1.443 1.832
H -1.728 -0.066 2.102
H -2.338 -1.530 1.341
H -1.972 0.203 -0.403
H -0.847 -1.114 -0.651
H -0.187 1.491 0.805
H 0.142 1.933 -1.849
H 1.745 1.176 -0.066
H 1.475 -0.404 1.317

Product (Å), +1.86 eV from the start
C -1.424 -0.682 1.548
C -1.120 -0.305 0.103
C 0.034 0.679 -0.057
C 0.394 1.068 -1.441
C 1.322 0.247 -2.019
O 1.889 -0.026 -3.030
O 1.813 -0.690 -0.752
N 1.320 0.000 0.349
H -0.609 -1.242 2.015
H -1.612 0.202 2.158
H -2.304 -1.321 1.607
H -1.988 0.173 -0.350
H -0.901 -1.185 -0.503
H -0.098 1.519 0.633
H -0.152 1.797 -2.012
H 2.003 0.712 0.613
H 1.194 -0.668 1.107

Bond lengths, start to saddle to product (Å; atoms in order): C4–H16 1.09, 1.60, 2.63; N8–H16 2.70, 1.23, 1.02